Calculated barriers (gas phase, electronic energies; relative to the pair in contact; from a machine-learned potential, ±0.019 eV)

Reactant: CP(C)/C=C/C=O.[C-]#N
Product: CP(C)C(C#N)/C=C\[O-]
Barrier: 0.22 eV

Reactant: CP(C)/C=C/C=O.[C-]#N
Product: CP(C)[CH-]C(C#N)C=O
Barrier: 0.58 eV

Reactant: CP(C)/C=C/C=O.[C-]#N
Product: C#N.CP(C)C=C=C[O-]
Barrier: 0.85 eV

Reactant: CP(C)/C=C/C=O.[C-]#N
Product: C/P=C/C=C/[O-].CC#N
Barrier: 2.77 eV

---

Reactant: C=CC=O.[C-]#N
Product: N#CC/C=C\[O-]
Barrier: 0.50 eV

Reactant: C=CC=O.[C-]#N
Product: C=CC([O-])C#N
Barrier: 0.58 eV

Reactant: C=CC=O.[C-]#N
Product: [C-]#[N+]C/C=C\[O-]
Barrier: 0.73 eV

Reactant: C=CC=O.[C-]#N
Product: C#N.C=C=C[O-]
Barrier: 1.07 eV

Reactant: C=CC=O.[C-]#N
Product: N#C[CH-]CC=O
Barrier: 1.20 eV

Reactant: C=CC=O.[C-]#N
Product: [CH2-]C(C#N)C=O
Barrier: 1.42 eV

Reactant: C=CC=O.[C-]#N
Product: C=C[CH-]OC#N
Barrier: 2.50 eV